[1,3] shift of a group: 15 computed examples (gas phase, electronic energies; closed-shell steps only)

barrier, reaction energy in kcal/mol
OCC=C=CF → C=C/C(O)=C/F: 69.3 ± 0.4, -23.4 ± 0.4
OCC=C=CCCl → C=C/C(Cl)=C\CO: 52.8 ± 0.5, -13.5 ± 0.5
OCC=C=CCCl → C=C/C(O)=C/CCl: 66.5 ± 0.5, -21.5 ± 0.5
C#CC1=C2CBSC1NO2 → C#C[C@]12N[C@H]1SBCC2=O: 15.9 ± 2.1, -45.7 ± 0.7
C=CO[C@](C)(O)[C@H](F)CC=O → C[C@](O)(CC=O)[C@H](F)CC=O: 73.8 ± 2.1, -12.7 ± 0.8
C=C=CC(F)F → C=C(F)/C=C/F: 63.2 ± 0.4, -8.6 ± 0.4
O=C1CCOCN1O → O/N=C1/CCOCO1: 69.3 ± 0.6, +12.7 ± 0.6
C[Si](C)(C)C=C=CBr → C/C(C=[Si](C)C)=C\Br: 74.8 ± 0.7, +14.2 ± 0.6
C=C=C[SiH3] → C#CC[SiH3]: 52.5 ± 0.3, +2.7 ± 0.3
NCC=C=CBr → C#CC(Br)CN: 53.8 ± 2.0, -0.8 ± 0.4
C=C=CSC → C=C(C)C=S: 73.8 ± 0.4, -19.6 ± 0.3
O=C=C=C1CC1Br → O=C1C#CC(Br)C1: 55.8 ± 0.5, +18.6 ± 0.5
C=C=CC(C)(C)C → C=C(C)C=C(C)C: 92.3 ± 0.3, -14.0 ± 0.3
FC(F)(F)C=C=CCCl → FC(F)=C/C(F)=C/CCl: 68.7 ± 0.6, +1.0 ± 0.6
O=C=C=C1CC1Br → O=C=C(Br)C1=CC1: 59.6 ± 2.1, +1.3 ± 0.5